Calculated reactions (gas phase, no zero-point energy; relative to the pair in contact; products in contact; ±0.5 kcal/mol)

CN(C)[CH:2]1N[CH2:1]1.[NH4+:3]>>C[N+](C)=[CH:2]N[CH3:1].[NH3:3]
broken C1–C2, N3–H4; formed C1–H4
energy change -53.6 kcal/mol, barrier 8.2 kcal/mol

C[N:3]([CH:2]1C[NH:1]1)[CH3:4].[NH4+:5]>>C/[NH+:3]=[CH:2]\C[NH:1][CH3:4].[NH3:5]
broken N1–C2, N3–C4, N5–H6; formed N1–C4, N3–H6
energy change -44.8 kcal/mol, barrier 84.3 kcal/mol